Easiest reactions found, calculated (electronic energies, gas phase; relative to separate molecules; products apart, ions in contact; closed-shell steps only)

product, reaction energy, barrier (kcal/mol)

**CC(F)=C=C1CCOC1**
CC#CC1=COCC1.F	+3.5 ± 0.6	62.7 ± 0.6  (loss of hydrogen fluoride)
C=C=C=C1CCOC1.F	+19.8 ± 0.7	66.8 ± 0.7  (loss of hydrogen fluoride)
C=C(/C=C(\C)F)CC=O	-17.5 ± 0.6	74.4 ± 0.7
C=CC(=C=C(C)F)CO	+6.4 ± 0.6	79.2 ± 0.6
C=C(F)C#CCCOC	+18.5 ± 0.6	80.3 ± 2.1
CCC(=C=C(C)F)C=O	-6.8 ± 0.6	85.5 ± 2.1
C=C(F)C#CCOCC	+18.6 ± 0.6	88.6 ± 2.1

**NC(C=C1C=C[N-]C=C1)[N+](=O)[O-]**
N/C(=C\c1ccncc1)N([O-])O	+1.4 ± 0.8	66.9 ± 0.9  ([1,3] hydrogen shift)

**C=C=C(S)C(S)/C=C/O**
C=C[C@]1(S)S[C@H]1/C=C/O	-15.0 ± 0.6	33.3 ± 0.6
C=C1C(=S)[C@H](S)[C@@H]1CO	-12.2 ± 0.6	43.8 ± 0.6
C=C1C(=S)[C@H](S)C[C@H]1O	-33.9 ± 0.6	44.6 ± 2.1
C=C1C(=S)[C@H](S)C[C@@H]1O	-33.9 ± 0.6	46.3 ± 2.1
C=C=C(S)/C=C/C=O.S	+8.4 ± 0.6	53.8 ± 0.6  (loss of hydrogen sulfide)
C=C[C@]1(S)[C@@H](C=O)[C@H]1S	-10.3 ± 0.6	58.5 ± 0.6
CC1=C(C(S)/C=C/O)S1	+9.7 ± 0.6	59.0 ± 0.6

**C[C@](O)(/C(O)=C\N)[C@H](O)S**
CC(O)(C=S)/C(O)=C\N.O	+12.1 ± 0.7	38.2 ± 0.7  (loss of water)
CC(O)(C=O)/C(O)=C\N.S	+9.7 ± 0.7	52.3 ± 0.7  (loss of hydrogen sulfide)

**C=NC(O)=C=S.CC1(PN)CC1**
C[C@]1(PN)C[C@@H]1C/N=C(/O)C=S	-38.7 ± 0.8	40.8 ± 0.8  (addition)
CC1(PN)CCN=C(O)C(=S)C1	-66.8 ± 0.8	56.9 ± 0.9

**Cn1[c-][n+](C)cc1OC(F)(F)F**
Cc1nc(OC(F)(F)F)cn1C	-36.6 ± 0.8	57.4 ± 0.8  ([1,2] shift of a group)
Cc1ncc(OC(F)(F)F)n1C	-34.5 ± 0.8	57.8 ± 0.9  ([1,2] shift of a group)
[CH2-][n+]1cc(OC(F)(F)F)n(C)c1	+30.3 ± 0.9	61.3 ± 0.8  ([1,3] hydrogen shift)
Cn1[c-][n+](C)cc1F.O=C(F)F	+12.3 ± 0.8	82.5 ± 0.9
CN1[C][NH+](C)[C-]=C1OC(F)(F)F	+70.4 ± 0.8	88.7 ± 0.8  ([1,2] hydrogen shift)
C[n+]1[c-]n2c(c1)OC(F)(F)C2.F	+9.3 ± 0.8	108.6 ± 0.8  (loss of hydrogen fluoride)

**C=C/C(O)=C/O.ClNC1CO1**
C[C@H](/C(O)=C/O)N(Cl)[C@H]1CO1	-18.0 ± 0.8	49.9 ± 0.8  (addition)
C/C=C(/O)[C@H](O)[C@]1(NCl)CO1	-24.5 ± 0.8	52.5 ± 0.8  (addition)
C=C[C@](O)(CO)N(Cl)[C@@H]1CO1	-10.0 ± 0.8	53.2 ± 0.8  (addition)
OC/C(O)=C\C[C@H]1O[C@@H]1NCl	-20.7 ± 0.8	58.1 ± 0.8  (addition)
OC/C(O)=C\C[C@H]1O[C@H]1NCl	-18.7 ± 0.8	61.1 ± 0.8  (addition)

**CCC(C)N(ONC)C1=NC1**
CCC(C)/N=C1/C[N-]1.C[NH+]=O	+18.3 ± 2.1	22.5 ± 2.1  (dissociation)
C/C=C/C.CNO/N=C1\CN1	+19.9 ± 0.8	54.4 ± 0.8